Calculated reaction energies (electronic energies, gas phase; reactants and products apart; closed-shell steps only; machine-learned potential, ±0.7 kcal/mol)

reaction, reaction energy (kcal/mol)
B[C@H](CO)[C@H](C)O -> BC(=C)C(C)O.O | 7.2
B[C@H](CO)[C@H](C)O -> CC(O)CBCO | -9.3
B[C@H](CO)[C@H](C)O -> B/C(=C/O)CO.C | 3.2
N=C(S)CON.N=C1NC(P)O1 -> NOC[C@](N)(S)/N=C1/N[C@H](P)O1 | -9.8
N=C(S)CON.N=C1NC(P)O1 -> N=C1NC(PC(=N)CON)O1.S | -0.4
C#C[Si]1(F)CC1.C1CN2ON=C12 -> F[Si]1(/C=C/C2CN3ON=C23)CC1 | -33.1
CN=C=CC=O.OC=S -> C/N=C(/CC=O)SC=O | -25.5
BrC1=CC12CC2.C#CCC(=O)S -> C#CCC(=S)OC1(Br)CC12CC2 | -38.5
BrC1=CC12CC2.C#CCC(=O)S -> O=C(S)C=C=C[C@H]1[C@H](Br)C12CC2 | -59.6
CS[C@H]1C=NC[C@@]1(C)O -> C=S.CC1(O)C=CNC1 | 32.2
CS[C@H]1C=NC[C@@]1(C)O -> CC1(O)C=CN=C1.CS | 26.9
CS[C@H]1C=NC[C@@]1(C)O -> CS/C=C/NCC(C)=O | 7.7
CS[C@H]1C=NC[C@@]1(C)O -> C=NCC(SC)C(C)=O | 10.6
CS[C@H]1C=NC[C@@]1(C)O -> CSC/C=N\CC(C)=O | 10.5
CCPC(Cl)SC(=O)CC -> CC/P=C\SC(=O)CC.Cl | 12.0
CCPC(Cl)SC(=O)CC -> CCC(=O)SC=[PH](Cl)CC | 2.4
CCPC(Cl)SC(=O)CC -> CCC(=O)Cl.CCPC=S | 18.6
CCPC(Cl)SC(=O)CC -> CC/P=C/Cl.CCC(O)=S | 26.2
CCPC(Cl)SC(=O)CC -> CC=C=O.CCPC(S)Cl | 35.0
CCPC(Cl)SC(=O)CC -> CC[C@H]1OP(CC)[C@@H](Cl)S1 | -12.4
CCPC(Cl)SC(=O)CC -> CC[C@H]1OP(CC)[C@H](Cl)S1 | -12.1
CCPC(Cl)SC(=O)CC -> C.C=PC(Cl)SC(=O)CC | 22.0
CC(=S)CC#N.COC(C)(N)S -> CC#N.COC(N)(S)CC(C)=S | -3.9